Easiest reactions found, calculated (gas phase, no zero-point energy; relative to separate molecules; machine-learned potential)

{
  "reactant": "CP(C)N.CP1CCC1=S",
  "reactions_kcal_mol": [
    {
      "product": "CP(C)NSC1CCP1C",
      "barrier": 47.7,
      "reaction_energy": -8.9,
      "error": 0.7,
      "type": "addition"
    },
    {
      "product": "CP(C)NP(C)CCC=S",
      "barrier": 56.6,
      "reaction_energy": -22.6,
      "error": 0.7
    },
    {
      "product": "CP(C=S)CCNP(C)C",
      "barrier": 79.8,
      "reaction_energy": -10.6,
      "error": 2.1
    }
  ]
}

{
  "reactant": "C1[C@@H]2C[C@H]1S2.CB(P)OC=S",
  "reactions_kcal_mol": [
    {
      "product": "CB(OC=S)[PH2]1SC2CC1C2",
      "barrier": 41.7,
      "reaction_energy": -3.0,
      "error": 2.1
    }
  ]
}